Calculated reaction energies (gas phase, no zero-point energy; reactants and products apart; ±0.6 kcal/mol)

C=C(CCO)C(C)(S)Cl
→ C=C(CCO)C(C)=S.Cl: ΔE = +9 kcal/mol  (loss of hydrogen chloride)
→ C=C(C)C(C)(S)Cl.C=O: ΔE = +18 kcal/mol  (loss of formaldehyde)
→ C[C@@]1(Cl)S[C@@]1(C)CCO: ΔE = -6 kcal/mol
→ C=C(Cl)C(=C)CCO.S: ΔE = +18 kcal/mol  (loss of hydrogen sulfide)
→ C=CC(=C)C(C)(S)Cl.O: ΔE = +12 kcal/mol  (loss of water)
→ C[C@@](S)(Cl)[C@@H]1CCOC1: ΔE = -10 kcal/mol
→ C=C(Cl)C(C)(S)CCO: ΔE = 0 kcal/mol


C=C(S)C1CN1.O=C1SSC1=O
→ O=C1SS[C@@]1(O)CC(=S)[C@@H]1CN1: ΔE = -15 kcal/mol  (addition)
→ C=C(SC(=O)C(=O)SS)C1CN1: ΔE = -14 kcal/mol
→ O=C1SSC1(O)C/C(S)=C1\CN1: ΔE = -2 kcal/mol  (addition)


CSC1(C)CC1=O
→ C=C(C)SC.[C-]#[O+]: ΔE = -20 kcal/mol  (retro-[2+1] cycloaddition)